Loss of water, calculated (gas phase, no zero-point energy; reactants and products apart; closed-shell steps only; machine-learned potential, ±0.6 kcal/mol)

barrier, reaction energy in kcal/mol
[NH+]#CN(CO)[B-](F)(F)F>>C=[N+](C#N)[B-](F)(F)F.O  36  +17
CCC1=C(O)C1O>>CCC1=CC1=O.O  43  -4
CNNC(C)(C)C(O)O>>CNNC(C)(C)C=O.O  44  +11
CCCC=N.O=CO>>CCCC=N.O.[C-]#[O+]  46  +9
NC(N)(O)CCl>>N=C(N)CCl.O  49  +9
C=CC(O)(NNC)C(C)C>>C=C=C(NNC)C(C)C.O  58  +26
O=C1CC1CSO>>O.O=C1CC1C=S  58  +2
OC1=C(F)SCC1O>>O.Oc1ccsc1F  58  -1
C[C@H]1C[C@@H]([C@@](C)(N)CNO)O1>>C[C@H]1C[C@@H]([C@@](C)(N)C=N)O1.O  60  -26
CN1CCC(O)(O)OC1>>CN1CC=C(O)OC1.O  64  +21
C=C(Cl)B(CCO)C(C)(C)O>>C=C(C)B(CCO)C(=C)Cl.O  68  +12
CCC(=N)C(C)C(C)(C)O>>C=C(C)C(C)C(=N)CC.O  74  +18
C=C(C)C(=O)C(C)(O)C(C)=O>>C=C(C)C(=O)C(=C)C(C)=O.O  75  +18
CCC1=N[C@H](O)C[C@@H]1F>>C/C=C1\N=CCC1F.O  77  +15
CC[C@H](N)N[Si@@H](O)CO>>C=[Si](O)NC(N)CC.O  83  +31